Loss of propene, calculated (gas phase, electronic energies; products apart; closed-shell steps only; from a machine-learned potential)

barrier, reaction energy in kJ/mol
CO/C(=C/N)CC(C)C | C=C(CN)OC.C=CC | 268 ± 3 | +104 ± 3
CC(C)C/C=C/C(C)(C)CF | C=CC.C=CCC(C)(C)CF | 261 ± 3 | +110 ± 3
CC(C)N(N)/C=C(\N)F | C=CC.N/N=C\C(N)F | 234 ± 3 | +39 ± 3
CCCN(NC)C(F)=C=S | C=CC.CN/N=C(/F)C=S | 218 ± 3 | +2 ± 3
C=CCOC(C)O | C=CC.CC(=O)O | 191 ± 1 | -63 ± 1
CCC(C)(CBr)SC(C)C | C=CC.CCC(C)(S)CBr | 275 ± 3 | +93 ± 3